[1,6] hydrogen shift, calculated (electronic energies, gas phase; closed-shell steps only; from a machine-learned potential)

reaction energy, barrier in kJ/mol
[O-]CCC[C@H](Cl)[C@H]1CO1 → OCCCC(Cl)[C-]1CO1: 41 ± 3, 43 ± 3
C=NC(C)(OC(C)=O)C(=C)S → C=NC(C)(OC(C)=[OH+])C(=C)[S-]: 149 ± 3, 157 ± 3
O=C(CO)/N=C/O/C=C/S → O=C(CO)/[NH+]=C/O/C=C/[S-]: 133 ± 3, 172 ± 3
OC1=CN=C=CC1 → OC1=CC[C]N=C1: 59 ± 9, 205 ± 2
OC1=CN=C=CC1 → OC1C=C[C]N=C1: 49 ± 2, 233 ± 2
CCN/C(F)=C/N=C(C)C → C/C=[NH+]/[C-](F)/C=N/C(C)C: 100 ± 3, 402 ± 3